Loss of acetylene: 8 computed examples (electronic energies, gas phase; products apart; closed-shell steps only; ±2 kJ/mol)

(reaction energy; kJ/mol)
C=CC(C)(C=C=O)N=N | C#C.C/C(C=C=O)=N/N | +110
C=C=C=NC(C)C=C | C#C.C=C=C/N=C/C | +123
C=C=C(C=C)[SiH2]C | C#C.CC#C[SiH2]C | +141
C=CC(C=S)C(=C=S)CC | C#C.CC/C(C=S)=C\C=S | +113
C=CN(C)C=C | C#C.C/C=N/C | +147
C=CC1(CBr)OCC=C1F | C#C.FC1=C(CBr)OCC1 | +168
C=CN(C)C=C | C#C.C/C=N\C | +162
C=CSC(C)SCO | C#C.CC(S)SCO | +162